Calculated barriers (gas phase, electronic energies; relative to separate molecules; ±4 kJ/mol)

CCC1C[NH:3]O1.O=[N:1][N:2]1NO1 → CCC1C[N:3]([N:1]=O)O1.N1O[NH:2]1 (exchange): broken N1–N2, N3–H4; formed N1–N3, N2–H4; Ea = 150 kJ/mol